Calculated reactions, lowest barriers found (gas phase, electronic energies; products apart, ions in contact; closed-shell steps only; machine-learned potential)

COP(=O)(OC)OCCC(N)=O
1. COP(=O)(OC)OCCC(=N)O; Ea = 47 ± 1 kcal/mol, ΔE 12 ± 1 kcal/mol  ([1,3] hydrogen shift)
2. CCOP(=O)(OC)OC.N=C=O; Ea = 88 ± 1 kcal/mol, ΔE 16 ± 1 kcal/mol  (loss of isocyanic acid)
3. CO[PH](=O)OC.NC(=O)CC=O; Ea = 95 ± 1 kcal/mol, ΔE 41 ± 1 kcal/mol
4. C=O.CO[PH](=O)OCCC(N)=O; Ea = 101 ± 1 kcal/mol, ΔE 44 ± 1 kcal/mol  (loss of formaldehyde)


BrCCC1CC1
1. Br.C=CC1CC1; Ea = 57 ± 1 kcal/mol, ΔE 20 ± 1 kcal/mol  (loss of hydrogen bromide)
2. CC(Br)C1CC1; Ea = 65 ± 1 kcal/mol, ΔE -3 ± 1 kcal/mol
3. C=CCCCBr; Ea = 70 ± 2 kcal/mol, ΔE -6 ± 1 kcal/mol
4. C=C(C)CCBr; Ea = 70 ± 2 kcal/mol, ΔE -8 ± 1 kcal/mol


C#CCCCCc1ccccc1
1. C=C=C.C=CCc1ccccc1; Ea = 60 ± 1 kcal/mol, ΔE 25 ± 1 kcal/mol


CC#CCCOC(F)(F)F
1. C=CC#CC.OC(F)(F)F; Ea = 65 ± 1 kcal/mol, ΔE 14 ± 1 kcal/mol
2. CC#CCCF.O=C(F)F; Ea = 71 ± 1 kcal/mol, ΔE 12 ± 1 kcal/mol
3. CC(OC(F)(F)F)=C1CC1; Ea = 77 ± 1 kcal/mol, ΔE 6 ± 1 kcal/mol
4. CC#CC(C)OC(F)(F)F; Ea = 79 ± 1 kcal/mol, ΔE 1 ± 1 kcal/mol
5. CC1=CC1COC(F)(F)F; Ea = 80 ± 1 kcal/mol, ΔE 19 ± 1 kcal/mol


O=C(O)CCCc1ccncc1
1. C=C1C=CN=CC1.C=CC(=O)O; Ea = 69 ± 1 kcal/mol, ΔE 56 ± 1 kcal/mol
2. CCCc1ccncc1.O=C=O; Ea = 78 ± 1 kcal/mol, ΔE -4 ± 1 kcal/mol  (loss of carbon dioxide)
3. O=C1CCC[C@@H]2C=CN=C[C@H]2O1; Ea = 79 ± 1 kcal/mol, ΔE 32 ± 1 kcal/mol
4. O=C(O)CCCc1c[c-][nH+]cc1; Ea = 88 ± 1 kcal/mol, ΔE 43 ± 1 kcal/mol  ([1,2] hydrogen shift)
5. O=C(O)CCCC1=C=CN=CC1; Ea = 111 ± 1 kcal/mol, ΔE 76 ± 1 kcal/mol


[N-]=[N+]=NC(=O)CC[N+](=O)[O-]
1. N#N.O=C=NCC[N+](=O)[O-]; Ea = 29 ± 1 kcal/mol, ΔE -51 ± 1 kcal/mol  (loss of nitrogen)
2. O=C1CC[N+](=O)O1.[N-]=[N+]=[N-]; Ea = 64 ± 2 kcal/mol, ΔE 54 ± 2 kcal/mol
3. [N-]=[N+]=NC(=O)C/C=[N+](\[O-])O; Ea = 66 ± 1 kcal/mol, ΔE 13 ± 1 kcal/mol  ([1,3] hydrogen shift)
4. [N-]=[N+]=NC(=O)CCON=O; Ea = 68 ± 1 kcal/mol, ΔE 3 ± 1 kcal/mol  ([1,2] shift of a group)


N#CCCC1CCC1
1. C=C.C=CCCC#N; Ea = 70 ± 2 kcal/mol, ΔE 23 ± 1 kcal/mol  (retro-[2+2] cycloaddition)
2. C=C1CCC1.C=C=N; Ea = 74 ± 1 kcal/mol, ΔE 52 ± 1 kcal/mol
3. CC/C=C/CCC#N; Ea = 78 ± 2 kcal/mol, ΔE -5 ± 1 kcal/mol
4. C=C(CC)CCC#N; Ea = 80 ± 2 kcal/mol, ΔE -5 ± 1 kcal/mol
5. CCC[C@@H]1C[C@H]1C#N; Ea = 91 ± 2 kcal/mol, ΔE 1 ± 1 kcal/mol
6. [C]1CCC2(CCC2)N1; Ea = 93 ± 1 kcal/mol, ΔE 37 ± 1 kcal/mol
7. N=C=CCC1CCC1; Ea = 94 ± 1 kcal/mol, ΔE 28 ± 1 kcal/mol
8. [C-]#[N+]C(C)C1CCC1; Ea = 107 ± 1 kcal/mol, ΔE 20 ± 1 kcal/mol
9. [C]1CC[C@@H]2CC[C@H]2N1; Ea = 107 ± 1 kcal/mol, ΔE 50 ± 1 kcal/mol


COC(=O)CCON=O
1. COC(=O)CC=O.N=O; Ea = 42 ± 1 kcal/mol, ΔE 14 ± 2 kcal/mol
2. C=CC(=O)OC.O=NO; Ea = 55 ± 1 kcal/mol, ΔE 16 ± 1 kcal/mol
3. CO/C(=C/CO)ON=O; Ea = 64 ± 1 kcal/mol, ΔE 33 ± 1 kcal/mol
4. CO/C(O)=C/CON=O; Ea = 73 ± 1 kcal/mol, ΔE 24 ± 1 kcal/mol  ([1,3] hydrogen shift)
5. O=NCOC(=O)CCO; Ea = 74 ± 1 kcal/mol, ΔE -3 ± 1 kcal/mol


CC(=O)NCCN=[N+]=[N-]
1. CC(=O)NCC=N.N#N; Ea = 42 ± 2 kcal/mol, ΔE -53 ± 1 kcal/mol  (loss of nitrogen)
2. C=NCNC(C)=O.N#N; Ea = 43 ± 2 kcal/mol, ΔE -44 ± 1 kcal/mol  (loss of nitrogen)
3. CC(=O)N1CCN=[N+]1[NH-]; Ea = 80 ± 1 kcal/mol, ΔE 35 ± 1 kcal/mol


C=CCCCOC(F)(F)F
1. C=CC.C=COC(F)(F)F; Ea = 62 ± 1 kcal/mol, ΔE 25 ± 1 kcal/mol  (loss of propene)
2. FC(F)(F)OC1CCCC1; Ea = 75 ± 1 kcal/mol, ΔE -17 ± 1 kcal/mol
3. C[C@@H]1CC[C@@H]1OC(F)(F)F; Ea = 96 ± 1 kcal/mol, ΔE 0 ± 1 kcal/mol


COc1ccc(CCSC)cc1
1. C=Cc1ccc(OC)cc1.CS; Ea = 74 ± 1 kcal/mol, ΔE 21 ± 1 kcal/mol  (loss of methanethiol)
2. C=O.CSCCc1ccccc1; Ea = 109 ± 1 kcal/mol, ΔE 12 ± 1 kcal/mol  (loss of formaldehyde)


FC(F)CCOC(F)(F)F
1. C=CC(F)F.OC(F)(F)F; Ea = 67 ± 1 kcal/mol, ΔE 16 ± 1 kcal/mol
2. F.F/C=C\COC(F)(F)F; Ea = 70 ± 1 kcal/mol, ΔE 23 ± 1 kcal/mol  (loss of hydrogen fluoride)
3. FCCC(F)F.O=C(F)F; Ea = 74 ± 1 kcal/mol, ΔE 11 ± 1 kcal/mol
4. C=CF.FCOC(F)(F)F; Ea = 114 ± 1 kcal/mol, ΔE 32 ± 1 kcal/mol